Isomers by computed energy, kJ/mol (gas phase, electronic energies; best shapes found; ±2 kJ/mol)

C[C@@H](S)[C@H]1CCOC1  0
C[C@@H]1S[C@@]1(C)CCO  4
C=C(CCO)C(C)S  27
C/C=C(\CS)CCO  27
C[C@@H](S)[C@]1(C)CCO1  46
C[C@@H]1C[C@]1(S)CCO  56